Computed reactions, easiest found (electronic energies, gas phase; reactants and products apart; closed-shell steps only)

Reactant: CC1(F)OC(=O)OCC1=O
Product: C=C(F)C(=O)COC(=O)O
Barrier: 251 ± 3 kJ/mol
Reaction energy: +24 ± 3 kJ/mol

Reactant: CC1(F)OC(=O)OCC1=O
Product: C=C1OC(=O)OCC1=O.F
Barrier: 253 ± 3 kJ/mol
Reaction energy: +73 ± 3 kJ/mol

Reactant: CC1(F)OC(=O)OCC1=O
Product: CC1(F)OC(=O)OC=C1O
Barrier: 309 ± 3 kJ/mol
Reaction energy: +31 ± 3 kJ/mol

Reactant: CC1(F)OC(=O)OCC1=O
Product: O=C1OC[C@@]2(O)C[C@@]2(F)O1
Barrier: 340 ± 9 kJ/mol
Reaction energy: +113 ± 3 kJ/mol

Reactant: CC1(F)OC(=O)OCC1=O
Product: CC(F)(OC=O)C(=O)C=O
Barrier: 372 ± 3 kJ/mol
Reaction energy: +59 ± 3 kJ/mol

---

Reactant: CC(=O)/C(C)=C1/CN=CO1
Product: C/C([O-])=C(/C)c1c[nH+]co1
Barrier: 295 ± 3 kJ/mol
Reaction energy: +125 ± 3 kJ/mol

Reactant: CC(=O)/C(C)=C1/CN=CO1
Product: CC(=O)/C(C)=C\C=N/C=O
Barrier: 326 ± 3 kJ/mol
Reaction energy: +39 ± 3 kJ/mol

Reactant: CC(=O)/C(C)=C1/CN=CO1
Product: CC(=O)C(C)=C=CNC=O
Barrier: 393 ± 3 kJ/mol
Reaction energy: +46 ± 3 kJ/mol

---

Reactant: CC(=O)C1(N)COCO1
Product: CC(=O)C(=N)COCO
Barrier: 227 ± 3 kJ/mol
Reaction energy: +25 ± 3 kJ/mol

Reactant: CC(=O)C1(N)COCO1
Product: CC(=O)C1=COCO1.N
Barrier: 317 ± 3 kJ/mol
Reaction energy: +80 ± 3 kJ/mol

Reactant: CC(=O)C1(N)COCO1
Product: CC(=O)C(=O)COCN
Barrier: 317 ± 3 kJ/mol
Reaction energy: +25 ± 3 kJ/mol

---

Reactant: C/C=C1/CON1.N=C(Br)CO
Product: C=C[C@@]1([C@@](N)(Br)CO)CON1
Barrier: 133 ± 3 kJ/mol
Reaction energy: -81 ± 3 kJ/mol

Reactant: C/C=C1/CON1.N=C(Br)CO
Product: C[C@@H](N/C(Br)=C\O)[C@@H]1CON1
Barrier: 183 ± 3 kJ/mol
Reaction energy: -66 ± 3 kJ/mol

---

Reactant: C#CC(=C=O)ON
Product: C=C=C=C=O.N=O
Barrier: 188 ± 2 kJ/mol
Reaction energy: +77 ± 2 kJ/mol

Reactant: C#CC(=C=O)ON
Product: O=CC1=C=CNO1
Barrier: 324 ± 2 kJ/mol
Reaction energy: -46 ± 2 kJ/mol

---

Reactant: C/N=C/C1CNCO1
Product: CN/C=C\CNC=O
Barrier: 216 ± 2 kJ/mol
Reaction energy: -74 ± 2 kJ/mol

Reactant: C/N=C/C1CNCO1
Product: C=NCC(O)/C=N/C
Barrier: 237 ± 2 kJ/mol
Reaction energy: +23 ± 2 kJ/mol

Reactant: C/N=C/C1CNCO1
Product: C[N-]/C=C1\C[NH2+]CO1
Barrier: 322 ± 2 kJ/mol
Reaction energy: +259 ± 2 kJ/mol

Reactant: C/N=C/C1CNCO1
Product: CN=C=CCNCO
Barrier: 327 ± 2 kJ/mol
Reaction energy: +66 ± 2 kJ/mol

Reactant: C/N=C/C1CNCO1
Product: C/N=C/C=C/NCO
Barrier: 341 ± 2 kJ/mol
Reaction energy: -5 ± 2 kJ/mol

---

Reactant: COC1CNOC1=O
Product: COC1CN1.O=C=O
Barrier: 177 ± 9 kJ/mol
Reaction energy: -103 ± 2 kJ/mol

Reactant: COC1CNOC1=O
Product: C=O.OC1=CCNO1
Barrier: 294 ± 2 kJ/mol
Reaction energy: +139 ± 2 kJ/mol

---

Reactant: CC1(S)CCCC1=O
Product: C[C@@]12CCC[C@]1(O)S2
Barrier: 150 ± 2 kJ/mol
Reaction energy: +31 ± 2 kJ/mol

Reactant: CC1(S)CCCC1=O
Product: CC1=CCCC1=O.S
Barrier: 264 ± 3 kJ/mol
Reaction energy: +62 ± 2 kJ/mol

Reactant: CC1(S)CCCC1=O
Product: C=C1CCCC1=O.S
Barrier: 275 ± 9 kJ/mol
Reaction energy: +95 ± 2 kJ/mol

Reactant: CC1(S)CCCC1=O
Product: CCCC1(C)SC1=O
Barrier: 278 ± 2 kJ/mol
Reaction energy: +74 ± 2 kJ/mol

Reactant: CC1(S)CCCC1=O
Product: CC(=S)CCCC=O
Barrier: 307 ± 9 kJ/mol
Reaction energy: +87 ± 2 kJ/mol

Reactant: CC1(S)CCCC1=O
Product: CC1(S)CCC=C1O
Barrier: 324 ± 2 kJ/mol
Reaction energy: +51 ± 2 kJ/mol

Reactant: CC1(S)CCCC1=O
Product: CCCC(=O)C(C)=S
Barrier: 333 ± 2 kJ/mol
Reaction energy: +68 ± 2 kJ/mol

Reactant: CC1(S)CCCC1=O
Product: C[C@@]1(S)CC[C@H]1C=O
Barrier: 354 ± 3 kJ/mol
Reaction energy: +114 ± 2 kJ/mol

Reactant: CC1(S)CCCC1=O
Product: C[C@@H]1C(=O)CC[C@@H]1S
Barrier: 365 ± 2 kJ/mol
Reaction energy: +9 ± 2 kJ/mol

---

Reactant: C=CCOC(O)/C=C/O
Product: C=CC.O=C(O)/C=C/O
Barrier: 185 ± 2 kJ/mol
Reaction energy: -81 ± 2 kJ/mol

Reactant: C=CCOC(O)/C=C/O
Product: O[C@@H]1CC=CO[C@H](O)C1
Barrier: 199 ± 2 kJ/mol
Reaction energy: -87 ± 2 kJ/mol

---

Reactant: S=NC1=NC1CCl
Product: [S-]N=C=[N+]=CCCl
Barrier: 60 ± 9 kJ/mol
Reaction energy: -133 ± 9 kJ/mol

Reactant: S=NC1=NC1CCl
Product: SN=C=N/C=C/Cl
Barrier: 65 ± 9 kJ/mol
Reaction energy: -157 ± 9 kJ/mol

Reactant: S=NC1=NC1CCl
Product: ClC[C@@H]1N2S3=N[C@]123
Barrier: 152 ± 9 kJ/mol
Reaction energy: +68 ± 9 kJ/mol

Reactant: S=NC1=NC1CCl
Product: S/N=C1N=C/1CCl
Barrier: 212 ± 9 kJ/mol
Reaction energy: -47 ± 9 kJ/mol

---

Reactant: B1C=C=CN=C1
Product: B1C#CC=NC1
Barrier: 127 ± 2 kJ/mol
Reaction energy: +27 ± 2 kJ/mol

Reactant: B1C=C=CN=C1
Product: C1=NCB2C=C12
Barrier: 146 ± 2 kJ/mol
Reaction energy: +37 ± 2 kJ/mol

Reactant: B1C=C=CN=C1
Product: B=C1C=CN=C1
Barrier: 166 ± 2 kJ/mol
Reaction energy: -71 ± 2 kJ/mol

Reactant: B1C=C=CN=C1
Product: C#CCBC#N
Barrier: 192 ± 2 kJ/mol
Reaction energy: -111 ± 2 kJ/mol

Reactant: B1C=C=CN=C1
Product: B1[C]NC=C=C1
Barrier: 269 ± 2 kJ/mol
Reaction energy: +114 ± 9 kJ/mol

---

Reactant: CCC1(Cl)ONCN=C1C
Product: C/C=C1\ONCN=C1C.Cl
Barrier: 174 ± 3 kJ/mol
Reaction energy: +74 ± 3 kJ/mol

Reactant: CCC1(Cl)ONCN=C1C
Product: CCC1(Cl)C(C)=NC[NH+]1[O-]
Barrier: 258 ± 9 kJ/mol
Reaction energy: +68 ± 3 kJ/mol

Reactant: CCC1(Cl)ONCN=C1C
Product: C=N/C(C)=C(\Cl)CC.N=O
Barrier: 271 ± 3 kJ/mol
Reaction energy: +219 ± 9 kJ/mol

Reactant: CCC1(Cl)ONCN=C1C
Product: CCC(O)(Cl)/C(C)=N\C=N
Barrier: 272 ± 9 kJ/mol
Reaction energy: -110 ± 3 kJ/mol

Reactant: CCC1(Cl)ONCN=C1C
Product: C=C1NCNOC1(Cl)CC
Barrier: 291 ± 3 kJ/mol
Reaction energy: +38 ± 3 kJ/mol

Reactant: CCC1(Cl)ONCN=C1C
Product: C=NOC(Cl)(CC)C(C)=N
Barrier: 334 ± 3 kJ/mol
Reaction energy: +40 ± 3 kJ/mol